Easiest reactions found, calculated (gas phase, electronic energies; relative to separate molecules; products apart, ions in contact; closed-shell steps only; machine-learned potential)

reactant: C1=CNNCN1.S=C1CNCS1
product: S[C@@]1([C@@H]2C=NNCN2)CNCS1
barrier: 26.7 ± 0.8 kcal/mol
reaction energy: -19.1 ± 0.8 kcal/mol

reactant: C1=CNNCN1.S=C1CNCS1
product: S=C([S-])CNC[NH+]1C=CNCN1
barrier: 32.1 ± 0.8 kcal/mol
reaction energy: +11.2 ± 0.9 kcal/mol

reactant: C1=CNNCN1.S=C1CNCS1
product: C1=NCNN[C@@H]1S[C@@H]1CNCS1
barrier: 36.9 ± 0.8 kcal/mol
reaction energy: -11.7 ± 0.8 kcal/mol

reactant: C#CC(=O)CN.C=C=C=O
product: C=C1C=C(C(=O)CN)C1=O
barrier: 14.8 ± 0.7 kcal/mol
reaction energy: -58.7 ± 0.7 kcal/mol

reactant: C#CC(=O)CN.C=C=C=O
product: C#CC(=O)CNC(=O)C=C
barrier: 25.2 ± 0.7 kcal/mol
reaction energy: -57.5 ± 0.7 kcal/mol

reactant: C=C(N)COP.OC(P)CF
product: C[C@@](N)(COP)P[C@@H](O)CF
barrier: 43.6 ± 0.8 kcal/mol
reaction energy: -22.9 ± 0.8 kcal/mol

reactant: C=C(N)COP.OC(P)CF
product: N[C@@H](COP)CO[C@@H](P)CF
barrier: 63.7 ± 0.8 kcal/mol
reaction energy: -7.2 ± 0.8 kcal/mol

reactant: C=C(N)COP.OC(P)CF
product: C[C@@](N)(COP)[C@@](O)(P)CF
barrier: 63.7 ± 0.8 kcal/mol
reaction energy: -19.1 ± 0.8 kcal/mol

reactant: O=C1SN=C=NS1
product: N#C/N=[S+]\C(=O)[S-]
barrier: 21.9 ± 2.1 kcal/mol
reaction energy: +19.4 ± 2.1 kcal/mol

reactant: C/C(=N\CO)[C@@H](C)[C@H](C)N
product: C[C@@H]1N[C@@](C)(NCO)[C@H]1C
barrier: 57.1 ± 0.7 kcal/mol
reaction energy: +9.7 ± 0.7 kcal/mol

reactant: C/C(=N\CO)[C@@H](C)[C@H](C)N
product: C/C=C(C)/C(C)=N/CO.N
barrier: 62.6 ± 0.7 kcal/mol
reaction energy: +11.4 ± 0.7 kcal/mol

reactant: C/C(=N\CO)[C@@H](C)[C@H](C)N
product: C=CC(C)/C(C)=N/CO.N
barrier: 72.1 ± 0.7 kcal/mol
reaction energy: +16.1 ± 0.7 kcal/mol

reactant: C/C(=N\CO)[C@@H](C)[C@H](C)N
product: C.C/C(=N\CO)C(C)C=N
barrier: 87.9 ± 2.1 kcal/mol
reaction energy: +15.8 ± 0.7 kcal/mol

reactant: C=NC(C)(CO)CCC
product: C=O.CCC/C(C)=N/C
barrier: 48.2 ± 0.7 kcal/mol
reaction energy: +16.5 ± 0.6 kcal/mol

reactant: C=NC(C)(CO)CCC
product: C/N=C(\C)CO.C=CC
barrier: 56.1 ± 0.6 kcal/mol
reaction energy: +17.9 ± 0.6 kcal/mol

reactant: C=NC(C)(CO)CCC
product: C/C=C/C(C)(CO)NC
barrier: 68.4 ± 0.6 kcal/mol
reaction energy: +4.9 ± 0.6 kcal/mol

reactant: C=NC(C)(CO)CCC
product: C=NCC(C)(O)CCC
barrier: 92.9 ± 0.7 kcal/mol
reaction energy: -4.4 ± 0.6 kcal/mol

reactant: C=NC(C)(CO)CCC
product: C=NC(C)CCC.C=O
barrier: 94.0 ± 0.6 kcal/mol
reaction energy: +19.2 ± 0.6 kcal/mol

reactant: C=NC(C)(CO)CCC
product: C[C@@H]1CN[C@@](C)(CO)C1
barrier: 94.2 ± 0.6 kcal/mol
reaction energy: -13.6 ± 0.6 kcal/mol

reactant: CSC1=CCC(O)OC=N1
product: CS/C(CCC=O)=N/C=O
barrier: 31.4 ± 0.7 kcal/mol
reaction energy: -7.1 ± 0.7 kcal/mol

reactant: CSC1=CCC(O)OC=N1
product: CS/C(=C/CC=O)NC=O
barrier: 36.4 ± 0.7 kcal/mol
reaction energy: -5.1 ± 0.7 kcal/mol

reactant: CSC1=CCC(O)OC=N1
product: CSC1=NCOC(O)C=C1
barrier: 36.9 ± 0.7 kcal/mol
reaction energy: +5.5 ± 0.7 kcal/mol

reactant: CSC1=CCC(O)OC=N1
product: CSC(=C/CC=O)/N=C\O
barrier: 40.5 ± 0.7 kcal/mol
reaction energy: +2.5 ± 0.7 kcal/mol

reactant: CSC1=CCC(O)OC=N1
product: C=CC(/N=C\OC=O)SC
barrier: 50.3 ± 0.7 kcal/mol
reaction energy: +7.8 ± 0.7 kcal/mol

reactant: CSC1=CCC(O)OC=N1
product: CS/C(=C/C=C/O)NC=O
barrier: 53.9 ± 0.7 kcal/mol
reaction energy: -1.0 ± 0.7 kcal/mol

reactant: OC1CBPC1
product: C=CCPBO
barrier: 23.9 ± 0.4 kcal/mol
reaction energy: -21.4 ± 0.4 kcal/mol

reactant: OC1CBPC1
product: PCC1CBO1
barrier: 44.3 ± 0.5 kcal/mol
reaction energy: -11.2 ± 0.4 kcal/mol

reactant: OC1CBPC1
product: B=PCC(C)O
barrier: 49.1 ± 0.4 kcal/mol
reaction energy: +34.2 ± 0.4 kcal/mol

reactant: OC1CBPC1
product: B1C=CCP1.O
barrier: 49.5 ± 0.4 kcal/mol
reaction energy: +5.2 ± 0.4 kcal/mol

reactant: CO[C@@H]1C[C@]12C[C@@]2(C)Cl
product: C/[O+]=C/CC1=C(C)C1.[Cl-]
barrier: 60.1 ± 0.6 kcal/mol
reaction energy: +42.5 ± 0.6 kcal/mol

reactant: CO[C@@H]1C[C@]12C[C@@]2(C)Cl
product: C=C1C[C@]12C[C@H]2OC.Cl
barrier: 60.9 ± 0.7 kcal/mol
reaction energy: +30.7 ± 0.6 kcal/mol

reactant: CO[C@@H]1C[C@]12C[C@@]2(C)Cl
product: CO[C@@H]1C[C@]12C=C2C.Cl
barrier: 70.8 ± 0.6 kcal/mol
reaction energy: +43.4 ± 0.6 kcal/mol

reactant: CO[C@@H]1C[C@]12C[C@@]2(C)Cl
product: CO/C(C)=C1\CC1(C)Cl
barrier: 73.5 ± 0.6 kcal/mol
reaction energy: -11.3 ± 0.6 kcal/mol

reactant: CO[C@@H]1C[C@]12C[C@@]2(C)Cl
product: CO[C@@H]1C=C1C[C@@H](C)Cl
barrier: 84.6 ± 2.1 kcal/mol
reaction energy: +5.4 ± 0.6 kcal/mol

reactant: CO[C@@H]1C[C@]12C[C@@]2(C)Cl
product: CO[C@H](C)C1=C[C@@]1(C)Cl
barrier: 89.2 ± 2.1 kcal/mol
reaction energy: +3.5 ± 0.6 kcal/mol

reactant: C/C(=N/N)C(=O)N[SiH3]
product: CC(N=N)/C(O)=N/[SiH3]
barrier: 71.3 ± 0.6 kcal/mol
reaction energy: +25.5 ± 0.6 kcal/mol

reactant: C/C(=N/N)C(=O)N[SiH3]
product: CC(N=N)C(=O)N[SiH3]
barrier: 72.1 ± 0.6 kcal/mol
reaction energy: +9.7 ± 0.6 kcal/mol

reactant: C=C(N)NCCl.ClC1=CC1
product: N=C(C[C@@H]1C[C@H]1Cl)NCCl
barrier: 19.5 ± 0.7 kcal/mol
reaction energy: -58.5 ± 0.7 kcal/mol

reactant: C=C(N)NCCl.ClC1=CC1
product: N=C(CC1(Cl)CC1)NCCl
barrier: 20.1 ± 0.7 kcal/mol
reaction energy: -60.9 ± 0.7 kcal/mol

reactant: C=C(N)NCCl.ClC1=CC1
product: N/C(C[C@@H]1C[C@H]1Cl)=N/CCl
barrier: 23.3 ± 0.7 kcal/mol
reaction energy: -58.9 ± 0.7 kcal/mol

reactant: C=C(N)NCCl.ClC1=CC1
product: CC(N)(NCCl)C1(Cl)C=C1
barrier: 40.9 ± 0.7 kcal/mol
reaction energy: -26.6 ± 0.7 kcal/mol

reactant: C=C=C=C(C#CC)NO
product: CC#CC(C#CC)=[NH+][O-]
barrier: 34.2 ± 0.7 kcal/mol
reaction energy: -14.7 ± 0.6 kcal/mol

reactant: C=C=C=C(C#CC)NO
product: CC1=C=C(NO)C#CC1
barrier: 40.5 ± 0.6 kcal/mol
reaction energy: +28.1 ± 0.7 kcal/mol

reactant: C=C=C=C(C#CC)NO
product: C=C=C/C(C#CC)=N/O
barrier: 44.9 ± 0.6 kcal/mol
reaction energy: -22.9 ± 0.6 kcal/mol

reactant: C=C=C=C(C#CC)NO
product: C=C=CC1=C=C(C)ON1
barrier: 99.9 ± 0.6 kcal/mol
reaction energy: -7.4 ± 0.6 kcal/mol